Calculated barriers (gas phase, no zero-point energy; relative to separate molecules; ±3 kJ/mol)

Reactions of C=C(O)/C=N/C.N=C=C1CC1
- C=C(/C=N/C)OC(N)=C1CC1: Ea = 174 kJ/mol